Easiest reactions found, calculated (gas phase, electronic energies; reactants and products apart; closed-shell steps only; machine-learned potential, ±0.7 kcal/mol)

reaction, reaction energy, barrier (kcal/mol)
C=NNCN.O=CCl>>C=NN(C=O)CN.Cl,-15,5
C=NNCN.O=CCl>>C=NN(CN)C(O)Cl,-14,32
C=NNCN.O=CCl>>C=NNC=N.C=O.Cl,+17,36
C[C@H]1C[C@H](P(C)N)[C@]1(C)O>>C=C1[C@@H](C)C[C@@H]1P(C)N.O,+19,72
C[C@H]1C[C@H](P(C)N)[C@]1(C)O>>CC1=C(C)C(P(C)N)C1.O,+16,76
C[C@H]1C[C@H](P(C)N)[C@]1(C)O>>CP=N.C[C@H]1CC[C@]1(C)O,+33,86
C[C@H]1C[C@H](P(C)N)[C@]1(C)O>>C=C(O)C(CCC)P(C)N,-1,101
CS/C([O-])=C/c1cccs1>>[CH2-]SC(=O)Cc1cccs1,+37,43